Isomers by computed energy, kcal/mol (gas phase, electronic energies; best shapes found; ±0.7 kcal/mol)

C=C1ON=C[C@@]1(N)[C@H](C)O < CC1=C(N)C(C)OC=NO1 < C=C1ON[C@H]2O[C@@H](C)[C@@]12N < C=C1ONCOC(C)C1=N
0.0, 12.4, 17.3, 19.7